Easiest reactions found, calculated (gas phase, no zero-point energy; products apart; ±0.6 kcal/mol)

{
 "reactant": "C[C@@H](O)C1=CC[C@@H]1S",
 "reactions_kcal_mol": [
  {
   "product": "C=C/C(=C/S)C(C)O",
   "barrier": 30.9,
   "reaction_energy": -8.0,
   "type": "ring opening"
  },
  {
   "product": "C[C@@H](O)[C@@]12CC[C@@H]1S2",
   "barrier": 55.6,
   "reaction_energy": -6.4
  },
  {
   "product": "C/C=C(\\C=S)C(C)O",
   "barrier": 65.6,
   "reaction_energy": -11.7
  },
  {
   "product": "CC(O)C1=CC=C1.S",
   "barrier": 75.2,
   "reaction_energy": 57.1,
   "type": "loss of hydrogen sulfide"
  },
  {
   "product": "C/C=C1\\C=CC1S.O",
   "barrier": 80.9,
   "reaction_energy": 13.2,
   "type": "loss of water"
  },
  {
   "product": "C/C=C1/C=CC1S.O",
   "barrier": 84.9,
   "reaction_energy": 13.0,
   "type": "loss of water"
  }
 ]
}